Lowest calculated barriers found (gas phase, electronic energies; products apart; closed-shell steps only; from a machine-learned potential)

reaction, barrier, reaction energy (kcal/mol)
C=NC[C@@H]1N[C@]1(C)C(=N)N>>C=NC/C=[NH+]/[C-](C)C(=N)N  58.2 ± 2.2  15.0 ± 0.7
C=NC[C@@H]1N[C@]1(C)C(=N)N>>C=N/C=C\C(C)(N)C(=N)N  65.3 ± 0.7  -10.5 ± 0.7
C=NC[C@@H]1N[C@]1(C)C(=N)N>>C=NC[C@@H]1N[C@]1(C)C#N.N  69.0 ± 0.7  12.6 ± 0.7
C=NC[C@@H]1N[C@]1(C)C(=N)N>>C=NCC1N=C1C.N=CN  105.4 ± 0.7  32.7 ± 0.7
C=C[C@@](N)(O)[C@H](C)O>>C=CC(=O)C(C)O.N  39.7 ± 0.6  6.1 ± 0.6
C=C[C@@](N)(O)[C@H](C)O>>C=CC(=N)C(C)O.O  56.7 ± 0.6  9.4 ± 0.6
C=C[C@@](N)(O)[C@H](C)O>>C[C@@H]1O[C@H](C)[C@@]1(N)O  69.3 ± 0.6  4.7 ± 0.6
C=C[C@@](N)(O)[C@H](C)O>>C=C.CC(O)C(N)=O  75.5 ± 0.6  -0.7 ± 0.6
C=C[C@@](N)(O)[C@H](C)O>>C=CC(N)O.CC=O  94.3 ± 0.6  18.3 ± 0.6